[1,4] shift of a group: 8 computed examples (gas phase, no zero-point energy; closed-shell steps only)

barrier, reaction energy in kcal/mol
- CCON1CC=C1SOCl → CCON1CC(Cl)C1=S=O: 6 ± 2, -47 ± 1
- CN(C)N(CN=O)C1=CN1 → C[N+]1(C)C=C([NH-])N1CN=O: 16 ± 1, -19 ± 1
- C=[O+]CC(C)C → C[CH+]COCC: 41 ± 1, +19 ± 1
- [O-]/C(O)=N/Cc1cccs1 → O=C=NCC1(O)C=C[CH-]S1: 42 ± 1, +36 ± 1
- CCN(C)C(C)=C=S → C=[N+](C)/C(C)=C(\C)[S-]: 58 ± 1, +9 ± 1
- C=C(OC)C(=N)[SiH3] → C=C([O-])/C([SiH3])=[NH+]\C: 63 ± 1, +16 ± 1
- CNC#CSCO → C=[S+]/[C-]=C(\O)NC: 66 ± 1, +21 ± 1
- C=C(SC)C(=N)N → C=C([S-])C(=[NH2+])NC: 71 ± 1, +8 ± 1